Calculated reactions, lowest barriers found (gas phase, no zero-point energy; reactants and products apart; closed-shell steps only; machine-learned potential)

From C=C(C)NNC=O
1. C=C(C)[N-]/[NH+]=C\O; reaction energy 108 ± 2 kJ/mol; Ea = 119 ± 2 kJ/mol
2. CC(C)=[NH+]/N=C\[O-]; reaction energy -5 ± 2 kJ/mol; Ea = 148 ± 2 kJ/mol
3. CC(=N)COC=N; reaction energy -35 ± 2 kJ/mol; Ea = 191 ± 2 kJ/mol
4. C=C(C)N/N=C/O; reaction energy 44 ± 2 kJ/mol; Ea = 213 ± 2 kJ/mol
5. C=C1CC(O)NN1; reaction energy 26 ± 2 kJ/mol; Ea = 232 ± 2 kJ/mol
6. CC(C)=NNC=O; reaction energy -43 ± 2 kJ/mol; Ea = 238 ± 2 kJ/mol
7. CC(C)=N.N=C=O; reaction energy -84 ± 2 kJ/mol; Ea = 246 ± 2 kJ/mol
8. CC1(OC=N)CN1; reaction energy 29 ± 2 kJ/mol; Ea = 276 ± 2 kJ/mol

---

From CC[C@@H]1[C@H](C)/C(=N\C)[C@@]1(O)S
1. CC[C@H]1C(=S)/C(=N/C)[C@H]1C.O; reaction energy 49 ± 3 kJ/mol; Ea = 178 ± 3 kJ/mol
2. CC[C@H]1C(=O)/C(=N/C)[C@H]1C.S; reaction energy 50 ± 3 kJ/mol; Ea = 205 ± 3 kJ/mol
3. CCCC(C)/C(=N\C)C(O)=S; reaction energy -64 ± 3 kJ/mol; Ea = 267 ± 3 kJ/mol

---

From CCC1(Br)CC(C)=C1C
1. CCC1=C(C)C(C)(Br)C1; reaction energy 2 ± 3 kJ/mol; Ea = 148 ± 3 kJ/mol
2. C=C(C)/C(C)=C(/Br)CC; reaction energy 3 ± 3 kJ/mol; Ea = 157 ± 3 kJ/mol
3. C=C.CC1=C(Br)CC1C; reaction energy 139 ± 3 kJ/mol; Ea = 275 ± 3 kJ/mol
4. C=C=C(C)CC(Br)CC; reaction energy 54 ± 3 kJ/mol; Ea = 333 ± 9 kJ/mol

---

From C=C1CC1C#N.COC(O)CF
1. CO[C@@H](CF)O[C@]1(C)C[C@H]1C#N; reaction energy -113 ± 4 kJ/mol; Ea = 216 ± 4 kJ/mol
2. C=C1C[C@@H]1C(=N)O[C@@H](CF)OC; reaction energy -41 ± 4 kJ/mol; Ea = 220 ± 4 kJ/mol

---

From CCC1(C)CC(CO)=C(Cl)S1
1. CCC(C)/C=C(/CO)C(=S)Cl; reaction energy 76 ± 3 kJ/mol; Ea = 277 ± 3 kJ/mol
2. C=C(CC)CC(CO)C(=S)Cl; reaction energy 73 ± 3 kJ/mol; Ea = 279 ± 3 kJ/mol
3. C=O.CCC1(C)CC=C(Cl)S1; reaction energy 92 ± 3 kJ/mol; Ea = 328 ± 9 kJ/mol

---

From CC(C)C1B(CO)SC1=O
1. CC(C)C1B(O)CSC1=O; reaction energy -166 ± 3 kJ/mol; Ea = 159 ± 3 kJ/mol
2. CC(C)C(=C=O)B(S)CO; reaction energy -6 ± 3 kJ/mol; Ea = 185 ± 3 kJ/mol
3. CC(C)C1=C(O)SB1CO; reaction energy 90 ± 3 kJ/mol; Ea = 347 ± 3 kJ/mol